Calculated relative energies of isomers, kcal/mol (gas phase, electronic energies; best shapes found; machine-learned potential)

isomer,energy
C/C=C1\CN(C)[C@H](C)[C@@H]1O,0.0
C=CC(O)/C(=C/C)CNC,17.2 ± 0.7
CNC[C@]12[C@@H](C)C[C@H]1[C@H]2O,29.5 ± 0.7

isomer,energy
CCPC(C=O)P(C)OC=O,0.0
CCP1[C@H](O)OP(C)[C@H]1C=O,2.6 ± 0.8
CCP(C=O)C(C=O)P(C)O,7.6 ± 0.8
CCP(C=O)(CC=O)=P(C)=O,16.8 ± 0.8

isomer,energy
COC(=O)C(C)SC=O,0.0
COC(=O)SC(C)C=O,3.9 ± 0.6
CO[C@H]1OC(=O)[C@H](C)S1,4.0 ± 0.6
COC1OC(=O)CCS1,8.7 ± 0.6
COC1OC(O)=C(C)S1,26.5 ± 0.6

isomer,energy
O=C1CCC(O)(F)C1,0.0
C=C(O)CCC(=O)F,8.1 ± 0.6
C/C=C(/O)CC(=O)F,10.5 ± 0.6
OC1=CCC(O)(F)C1,11.4 ± 0.6
CC(O)(F)CC=C=O,19.4 ± 0.6

isomer,energy
O=C(O)C1(C=S)CC1,0.0
[O-]C12C3CCC1(O)[S+]32,2.8 ± 0.6
O=C1CCC1(O)C=S,19.0 ± 0.6
O=C(C=S)C1(O)CC1,27.4 ± 0.6
O=C1C(S)OC12CC2,36.5 ± 0.6
OC(=C=S)C1(O)CC1,44.0 ± 0.6

isomer,energy
NN1CNC(=S)C1,0.0
CC(=S)NCN=N,4.4 ± 0.5
C=C1NCN(N)S1,19.4 ± 0.5
C=C(S)NCN=N,25.5 ± 0.5
C=C([S-])NCN=[NH2+],54.6 ± 2.1

isomer,energy
CO[C@H]1NC[C@H](S)[C@@]1(C)N,0.0
CO[C@](C)(N)[C@H]1NC[C@@H]1S,18.5 ± 0.7
CN[C@@H](C=S)[C@@](C)(N)OC,18.7 ± 0.7
COC(C)(N)CNCC=S,19.3 ± 0.7

isomer,energy
CCc1cc[nH]c1,0.0
CCC1=CCN=C1,13.0 ± 0.5
CCC1=CN=CC1,15.1 ± 0.5
[C-]#[N+]C/C=C/CC,36.6 ± 0.5
CCC1=CCN[C]1,47.0 ± 0.5

isomer,energy
C/C=C1/N=C(C)CC1Br,0.0
C=C(C)/N=C/C(Br)=C/C,23.1 ± 0.6
C/C=C(\Br)C1CC(C)=N1,26.3 ± 0.6
C=C=NC(C)/C(Br)=C/C,34.2 ± 0.6
CC1=C[C@H]2[C@H](Br)[C@@H](C)N12,45.8 ± 0.6

isomer,energy
CC/N=C(C)/C(C)=C/N,0.0
CC/N=C1\N[C@H](C)[C@@H]1C,3.8 ± 0.6
CC/N=C/[C@]1(C)N[C@@H]1C,14.7 ± 0.6
CCN=C=C(C)C(C)N,15.2 ± 0.6